Loss of methanethiol, calculated (gas phase, electronic energies; closed-shell steps only; ±3 kJ/mol)

(barrier; kJ/mol)
CSC1(N)C(=O)CN1C | CN1CC(=O)C1=N.CS | 159
CCC(N)(CC=S)SC | CCC(=N)CC=S.CS | 203
CCC(N)(CC=S)SC | C/C=C(\N)CC=S.CS | 215
C=C1[C@@](C)(CN)[C@@]1(O)SC | C=C1C(=O)C1(C)CN.CS | 222
CCC(SC)C(C)(C)CC | C/C=C\C(C)(C)CC.CS | 281
CSCCSC | C=CSC.CS | 302